Easiest reactions found, calculated (gas phase, electronic energies; products apart; closed-shell steps only)

Reactions of N#C/C=C\c1ccccc1
- [c-]1ccc2ccccc2[nH+]1: barrier 94.8 ± 0.7 kcal/mol; reaction energy 21.3 ± 0.7 kcal/mol


Reactions of NCCN1CC1=S
- NC/C=N/CC=S: barrier 52.7 ± 0.5 kcal/mol; reaction energy -13.1 ± 0.5 kcal/mol
- NC/C=N\CC=S: barrier 56.2 ± 0.5 kcal/mol; reaction energy -8.8 ± 0.5 kcal/mol
- NCC/N=C\C=S: barrier 66.4 ± 2.1 kcal/mol; reaction energy -11.4 ± 0.5 kcal/mol
- NCC/N=C/C=S: barrier 68.0 ± 0.5 kcal/mol; reaction energy -16.5 ± 0.5 kcal/mol
- C=N.CN1CC1=S: barrier 106.7 ± 0.6 kcal/mol; reaction energy 23.9 ± 0.5 kcal/mol